Calculated reaction energies (gas phase, no zero-point energy; products apart)

{"reactant": "S=C1CP2OC12", "reactions_kj_mol": [{"product": "[S-]C1=C[O+]=PC1", "reaction_energy": -1, "error": 9, "type": "ring opening"}, {"product": "C=C1SP2OC12", "reaction_energy": -50, "error": 2, "type": "[1,3] shift of a group"}, {"product": "C=C1SC1P=O", "reaction_energy": -28, "error": 2}, {"product": "OC1P=CC1=S", "reaction_energy": 19, "error": 2}, {"product": "SC12CP13=C2O3", "reaction_energy": 188, "error": 2}, {"product": "SC1=CP2OC12", "reaction_energy": 64, "error": 2, "type": "[1,3] hydrogen shift"}]}


{"reactant": "BN(Cl)SC(C)([SiH3])CC", "reactions_kj_mol": [{"product": "[BH2-]=N[S+](Cl)C(C)([SiH3])CC", "reaction_energy": -25, "error": 3, "type": "[1,2] shift of a group"}, {"product": "BN(Cl)C(C)(CC)S[SiH3]", "reaction_energy": -95, "error": 3}, {"product": "BN(S)Cl.C/C=C(/C)[SiH3]", "reaction_energy": 109, "error": 3}]}